Computed reactant, transition state and product (electronic energies, gas phase; machine-learned potential, ±2 kJ/mol)

C[C@@](N)(O)[C@H](O)Cl → CC(N)(O)C=O.Cl (loss of hydrogen chloride)

Start (Å)
C 1.341 -0.399 0.572
C -0.103 -0.278 0.122
N -0.491 -1.414 -0.665
O -0.899 -0.202 1.305
C -0.294 1.068 -0.603
O -0.151 2.123 0.257
Cl -1.944 1.106 -1.387
H 1.470 -1.358 1.068
H 2.019 -0.334 -0.279
H 1.581 0.393 1.274
H -1.085 -1.170 -1.443
H 0.296 -1.958 -0.978
H -1.681 -0.732 1.133
H 0.404 1.187 -1.425
H -0.636 1.876 1.057

Saddle point (Å), 145 kJ/mol above the start
C 1.455 -0.486 0.745
C 0.057 -0.268 0.180
N -0.282 -1.328 -0.729
O -0.833 -0.153 1.240
C 0.111 1.056 -0.538
O -0.460 2.093 -0.132
Cl -2.798 0.520 -0.805
H 1.441 -1.462 1.226
H 2.212 -0.484 -0.038
H 1.691 0.274 1.486
H -1.129 -1.101 -1.244
H 0.478 -1.599 -1.335
H -1.730 -0.164 0.824
H 0.767 1.196 -1.392
H -1.151 1.810 0.523

Product (Å), 45 kJ/mol from the start
C 1.615 -0.558 0.762
C 0.238 -0.214 0.242
N -0.190 -1.228 -0.713
O -0.619 -0.156 1.340
C 0.273 1.118 -0.505
O -0.637 1.918 -0.538
Cl -3.467 0.706 -0.281
H 1.575 -1.541 1.222
H 2.346 -0.568 -0.046
H 1.922 0.172 1.508
H -1.016 -0.944 -1.226
H 0.541 -1.464 -1.371
H -1.530 -0.080 1.037
H 1.186 1.296 -1.100
H -2.407 1.451 -0.322

Bond lengths, start to saddle to product (Å; atoms in order): C5–Cl7 1.83, 2.97, 3.77; O6–H15 0.97, 0.99, 1.84; Cl7–H15 2.88, 2.48, 1.30